Isomers, calculated energies in kcal/mol (gas phase, no zero-point energy; best shapes found; ±0.6 kcal/mol)

| isomer | energy |
|---|---|
| C/C=N/N(C)C(C)=S | 0.0 |
| C/C=N/S/C(C)=N/C | 1.6 |
| C=C(S)N(C)/N=C/C | 22.4 |
| C=C([S-])[NH+](C)/N=C/C | 35.5 |
| C=C([S-])/[N+](C)=N\CC | 39.1 |